Easiest computed reactions found for CC(=O)NC1=CCC1, by partner (gas phase, no zero-point energy; reactants and products apart; ±0.8 kcal/mol)

| partner | products | barrier (kcal/mol) | reaction energy (kcal/mol) |
|---|---|---|---|
| performic acid | CC(=O)N[C@]12CC[C@H]1O2.O=CO | 10 | -49 |
| hydrogen chloride | CC(=O)N=C1CCC1.Cl | 11 | 2 |
| hydroxyborane | CC(=O)NC1(BO)CCC1 | 16 | -36 |
| diazomethane | CC(=O)N[C@]12CC[C@H]1N=NC2 | 17 | -39 |
| nitrone | CN1COC(C)(NC2=CCC2)O1 | 19 | -4 |
| cyclopentadiene | CC(O)(NC1=CCC1)C1C=CC=C1 | 34 | 2 |
| isoprene | C=CC(C)(C)C1CC=C1NC(C)=O | 35 | -23 |
| methanethiol | CSC(C)(O)NC1=CCC1 | 35 | 3 |
| methanol | COC(C)(O)NC1=CCC1 | 37 | 1 |
| furan | CC(=O)NC1=CC[C@H]1[C@H]1CC=CO1 | 38 | -11 |
| hydroxylamine | CC(O)(NO)NC1=CCC1 | 38 | 0 |